Hydrogen shift, carried by another molecule: 8 computed examples (electronic energies, gas phase; relative to the pair in contact; products in contact; machine-learned potential, ±2 kJ/mol)

(barrier, reaction energy; kJ/mol)
C#CCC=N.[Cl-] | C=C=CC=N.[Cl-] | 113 | -20
N=CCOc1ccccc1.[F-] | N/C=C/Oc1ccccc1.[F-] | 32 | -37
CC(=N)S(C)=O.[Cl-] | C=C(N)S(C)=O.[Cl-] | 188 | +31
CC(=N)P(C)C.[N-]=[N+]=[N-] | C=C(N)P(C)C.[N-]=[N+]=[N-] | 127 | -2
CC(=N)CCl.[C-]#N | C=C(N)CCl.[C-]#N | 97 | +10
CC(=N)B(O)O.[C-]#N | C=C(N)B(O)O.[C-]#N | 136 | +34
CC(=N)CC#N.[Br-] | CC(=N)C=C=N.[Br-] | 158 | +76
N#CCC=N.[Br-] | N=C=CC=N.[Br-] | 132 | +58